N#CF with 16 partners: lowest calculated barriers found (gas phase, no zero-point energy; reactants and products apart; machine-learned potential)

| partner | products | barrier (kcal/mol) | reaction energy (kcal/mol) |
|---|---|---|---|
| methylborane | CB/N=C\F | 2.3 ± 0.3 | -65.5 ± 0.3 |
| acetic acid | CC(=O)OC(=N)F | 8.2 ± 0.5 | -25.5 ± 0.5 |
| dimethylamine | CN(C)C#N.F | 10.5 ± 0.4 | -28.9 ± 0.4 |
| cyclopentadiene | FC1=N[C@@H]2C=C[C@H]1C2 | 15.7 ± 0.6 | -24.9 ± 0.6 |
| furan | FC1=N[C@@H]2C=C[C@H]1O2 | 21.7 ± 0.6 | -5.2 ± 0.6 |
| hydroxylamine | F.N#CNO | 25.2 ± 0.3 | -20.4 ± 0.3 |
| methyl vinyl ether | COC(F)CC#N | 26.2 ± 0.5 | -51.0 ± 0.5 |
| boron trifluoride | FB(F)N=C(F)F | 27.0 ± 0.5 | -9.6 ± 0.5 |
| pyridine | FC1=N[C@@H]2C=C[C@H]1C=N2 | 33.1 ± 0.7 | -4.8 ± 0.7 |
| hydrogen bromide | N=C(F)Br | 33.9 ± 0.3 | -25.7 ± 0.4 |
| silane | F/C=N/[SiH3] | 35.3 ± 0.3 | -49.9 ± 0.3 |
| methanol | COC(=N)F | 37.9 ± 0.4 | -39.3 ± 0.3 |
| phosphine | N=C(F)P | 40.0 ± 0.3 | -33.0 ± 0.3 |
| hydrogen sulfide | N=C(F)S | 41.9 ± 0.3 | -30.7 ± 0.3 |
| water | N=C(O)F | 44.1 ± 0.3 | -34.6 ± 0.3 |
| N,N-dimethylvinylamine | CN(C)C(C#N)CF | 54.0 ± 0.6 | -38.3 ± 0.6 |